Computed reactions, easiest found (electronic energies, gas phase; reactants and products apart; closed-shell steps only)

Reactant: CSC(=O)CC(F)(F)F.NO
Product: CS.O=C(CC(F)(F)F)NO
Reaction energy: -3.5 ± 0.8 kcal/mol
Barrier: 33.6 ± 0.8 kcal/mol

Reactant: CSC(=O)CC(F)(F)F.NO
Product: CSC(O)(CC(F)(F)F)ON
Reaction energy: -2.5 ± 0.8 kcal/mol
Barrier: 39.6 ± 0.8 kcal/mol

Reactant: CSC(=O)CC(F)(F)F.NO
Product: CS.NOC(=O)CC(F)(F)F
Reaction energy: -3.1 ± 0.8 kcal/mol
Barrier: 45.6 ± 0.8 kcal/mol

Reactant: CSC(=O)CC(F)F.c1c[nH]cn1
Product: CSC(O)(CC(F)F)n1ccnc1
Reaction energy: -1.1 ± 0.9 kcal/mol
Barrier: 56.2 ± 0.9 kcal/mol

Reactant: C/C(S)=N/CO.CO/N=C/CBr
Product: CONC(CBr)N(CO)C(C)=S
Reaction energy: -20.4 ± 0.8 kcal/mol
Barrier: 26.8 ± 0.8 kcal/mol

Reactant: COC(C)([SiH3])N(C)O
Product: C/N=C(/C)OC.O[SiH3]
Reaction energy: -56.5 ± 0.6 kcal/mol
Barrier: 32.7 ± 0.6 kcal/mol

Reactant: COC(C)([SiH3])N(C)O
Product: C=NC(C)([SiH3])OC.O
Reaction energy: -21.7 ± 0.6 kcal/mol
Barrier: 62.8 ± 0.6 kcal/mol

Reactant: COC/[O+]=C\C=C\C=O
Product: C=[O+]COC/C=C/C=O
Reaction energy: 9.4 ± 0.4 kcal/mol
Barrier: 33.1 ± 0.4 kcal/mol

Reactant: COC/[O+]=C\C=C\C=O
Product: C[OH+]COC=C=CC=O
Reaction energy: 12.1 ± 0.4 kcal/mol
Barrier: 37.5 ± 0.4 kcal/mol

Reactant: COC/[O+]=C\C=C\C=O
Product: C/[O+]=C\O/C=C/CC=O
Reaction energy: -12.6 ± 0.4 kcal/mol
Barrier: 77.8 ± 0.4 kcal/mol

Reactant: SC1(Cl)OCOC[SiH2]1
Product: S[C@@H]1OCOC[Si@@H]1Cl
Reaction energy: -38.1 ± 0.6 kcal/mol
Barrier: 18.9 ± 0.6 kcal/mol

Reactant: SC1(Cl)OCOC[SiH2]1
Product: Cl.S=C1OCOC[SiH2]1
Reaction energy: 6.6 ± 0.6 kcal/mol
Barrier: 23.7 ± 0.6 kcal/mol

Reactant: SC1(Cl)OCOC[SiH2]1
Product: O=C(S)[SiH2]COCCl
Reaction energy: -4.7 ± 0.6 kcal/mol
Barrier: 33.9 ± 0.6 kcal/mol

Reactant: SC1(Cl)OCOC[SiH2]1
Product: Cl.SC1=[SiH]COCO1
Reaction energy: 34.8 ± 0.6 kcal/mol
Barrier: 39.4 ± 0.6 kcal/mol

Reactant: SC1(Cl)OCOC[SiH2]1
Product: OCOC[SiH2]C(=S)Cl
Reaction energy: 2.1 ± 0.6 kcal/mol
Barrier: 41.2 ± 0.6 kcal/mol

Reactant: SC1(Cl)OCOC[SiH2]1
Product: C[Si@@H]1OCO[C@]1(S)Cl
Reaction energy: -46.1 ± 0.6 kcal/mol
Barrier: 59.7 ± 0.6 kcal/mol

Reactant: SC1(Cl)OCOC[SiH2]1
Product: ClC1=[SiH]COCO1.S
Reaction energy: 40.4 ± 0.6 kcal/mol
Barrier: 70.1 ± 0.6 kcal/mol

Reactant: SC1(Cl)OCOC[SiH2]1
Product: S[C-](Cl)[SiH]1COC[OH+]1
Reaction energy: 22.5 ± 0.6 kcal/mol
Barrier: 74.1 ± 0.6 kcal/mol

Reactant: O=C1COCNC12CO2
Product: O=C1COCN=C1CO
Reaction energy: -19.5 ± 0.7 kcal/mol
Barrier: 34.6 ± 0.6 kcal/mol

Reactant: O=C1COCNC12CO2
Product: O=CC1NCOCC1=O
Reaction energy: -17.2 ± 0.6 kcal/mol
Barrier: 44.3 ± 2.1 kcal/mol

Reactant: O=C1COCNC12CO2
Product: C=NC1(C(=O)CO)CO1
Reaction energy: 5.2 ± 0.7 kcal/mol
Barrier: 61.7 ± 0.6 kcal/mol

Reactant: O=C1COCNC12CO2
Product: C=C(O)C1(NC=O)CO1
Reaction energy: -11.8 ± 0.7 kcal/mol
Barrier: 66.0 ± 0.7 kcal/mol

Reactant: O=C1COCNC12CO2
Product: OC1=COCNC12CO2
Reaction energy: 2.2 ± 0.6 kcal/mol
Barrier: 71.2 ± 0.6 kcal/mol

Reactant: O=C1COCNC12CO2
Product: OC12COCNC1=CO2
Reaction energy: 14.5 ± 0.6 kcal/mol
Barrier: 74.4 ± 0.7 kcal/mol

Reactant: CSC(=O)CC(F)(F)F.c1c[nH]cn1
Product: CS[C@@]1(CC(F)(F)F)O[C@@H]2N=C[C@H]1N2
Reaction energy: 20.9 ± 1.0 kcal/mol
Barrier: 39.3 ± 1.0 kcal/mol

Reactant: CSC(=O)CC(F)(F)F.c1c[nH]cn1
Product: C1=NC=NC1.CS/C(O)=C/C(F)(F)F
Reaction energy: 34.2 ± 1.0 kcal/mol
Barrier: 43.1 ± 1.0 kcal/mol

Reactant: CSC(=O)CC(F)(F)F.c1c[nH]cn1
Product: CS[C@@](O)(CC(F)(F)F)[C@H]1C=NC=N1
Reaction energy: 11.3 ± 1.0 kcal/mol
Barrier: 44.4 ± 1.0 kcal/mol

Reactant: CSC(=O)CC(F)(F)F.c1c[nH]cn1
Product: CS/C(=C/C(F)(F)F)OC1CN=CN1
Reaction energy: 22.4 ± 1.0 kcal/mol
Barrier: 47.9 ± 1.0 kcal/mol

Reactant: CSC(=O)CC(F)(F)F.c1c[nH]cn1
Product: CSC(O)(CC(F)(F)F)n1ccnc1
Reaction energy: -1.0 ± 1.0 kcal/mol
Barrier: 53.4 ± 1.0 kcal/mol

Reactant: CSC(=O)CC(F)(F)F.c1c[nH]cn1
Product: O=C(CC(F)(F)F)SCC1N=CCN1
Reaction energy: 4.6 ± 1.0 kcal/mol
Barrier: 66.6 ± 1.0 kcal/mol

Reactant: CO[C@@H](S)[C@@H](C)ON
Product: CC(C=S)ON.CO
Reaction energy: 18.2 ± 0.6 kcal/mol
Barrier: 41.2 ± 0.6 kcal/mol

Reactant: CO[C@@H](S)[C@@H](C)ON
Product: C/C(=C/S)ON.CO
Reaction energy: 15.4 ± 0.6 kcal/mol
Barrier: 72.8 ± 0.6 kcal/mol

Reactant: CO[C@@H](S)[C@@H](C)ON
Product: C=CC(S)OC.NO
Reaction energy: 19.1 ± 0.6 kcal/mol
Barrier: 73.3 ± 0.6 kcal/mol

Reactant: CO[C@@H](S)[C@@H](C)ON
Product: CO[C@H](C)[C@H](S)ON
Reaction energy: 1.2 ± 0.6 kcal/mol
Barrier: 85.0 ± 0.6 kcal/mol

Reactant: C=CN(C)C.CSC(=O)CB(O)O
Product: CCC(SC(=O)CB(O)O)N(C)C
Reaction energy: -24.5 ± 0.9 kcal/mol
Barrier: 74.2 ± 1.0 kcal/mol

Reactant: Br/C=C1/CCN1.C1NNCO1
Product: BrCC1(N2COCN2)CCN1
Reaction energy: -21.6 ± 0.8 kcal/mol
Barrier: 43.6 ± 0.8 kcal/mol

Reactant: C=CC(=C)OC.CSC(=O)CBr
Product: C=C(OC)C(C)CSC(=O)CBr
Reaction energy: -24.0 ± 0.8 kcal/mol
Barrier: 85.3 ± 0.9 kcal/mol